Loss of propene: 6 computed examples (electronic energies, gas phase; products apart; closed-shell steps only; from a machine-learned potential)

(barrier, reaction energy; kcal/mol)
C/C(=[NH+]/C(C)C)O[B-](F)(F)F | C=CC.CC(=[NH2+])O[B-](F)(F)F | 69.8 ± 0.8 | 22.6 ± 0.8
CC(C)CNCF | C=CC.CNCF | 87.8 ± 2.1 | 25.8 ± 0.5
CC(C)C(C)(N)C=S | C/C(N)=C/S.C=CC | 37.6 ± 0.6 | 17.8 ± 0.6
BC=C=NC(C)C | BCC#N.C=CC | 42.6 ± 0.5 | 11.9 ± 0.5
BC=C=NC(C)C | BC=C=N.C=CC | 65.3 ± 0.5 | 23.6 ± 0.5
C=NN(C)C(N[SiH3])C(=C)C | C=CC.C=NN(C)/C=N\[SiH3] | 89.2 ± 0.7 | 15.2 ± 0.7